Computed reactions and their energies (gas phase, no zero-point energy; relative to the pair in contact; products in contact; ±0.7 kcal/mol)

reaction, reaction energy (kcal/mol)
C=C[O-].CC(=O)/C=C/OC(F)(F)F>>C=COC(/C=C(/C)[O-])OC(F)(F)F  -13.9
C=C[O-].CC(=O)/C=C/OC(F)(F)F>>C=CO.CC([O-])=C=COC(F)(F)F  4.2
C=C[O-].CC(=O)/C=C/OC(F)(F)F>>C=C([O-])/C=C/OC(F)(F)F.C=CO  0.8
CC(=O)/C=C/C(C)(C)C.[F-]>>C=C([O-])/C=C/C(C)(C)C.F  5.6
CC(=O)/C=C/C(C)(C)C.[F-]>>C/C([O-])=C/C(C)C(C)(C)F  3.2
CC(=O)/C=C/C(C)(C)C.[F-]>>CC(C)=C/C=C(/C)[O-].CF  22.4
CC(=O)/C=C/C(C)(C)C.[F-]>>CC(C)(C)F.[CH-]=CC(C)=O  54.0